Computed reactions, easiest found (gas phase, electronic energies; products apart; closed-shell steps only; machine-learned potential)

{
 "reactant": "C=C1CC(=C)C(S)=C(C)N1",
 "reactions_kj_mol": [
  {
   "product": "C=C1CC(C)=C([S-])C(C)=[NH+]1",
   "barrier": 156,
   "reaction_energy": 59,
   "error": 3,
   "type": "[1,4] hydrogen shift"
  },
  {
   "product": "C=C1CC(C)=NC(C)=C1S",
   "barrier": 273,
   "reaction_energy": -12,
   "error": 3,
   "type": "[1,3] hydrogen shift"
  },
  {
   "product": "C=C=C.C=C=C(S)C(C)=N",
   "barrier": 412,
   "reaction_energy": 296,
   "error": 3,
   "type": "retro-[4+2] cycloaddition"
  }
 ]
}

{
 "reactant": "CC(C)(SN)C(=O)NO",
 "reactions_kj_mol": [
  {
   "product": "CC(C)SN.O=C=NO",
   "barrier": 361,
   "reaction_energy": 136,
   "error": 3
  }
 ]
}

{
 "reactant": "CC(=O)OC(=O)C(C)O",
 "reactions_kj_mol": [
  {
   "product": "C[C@H]1O[C@@](C)(O)OC1=O",
   "barrier": 163,
   "reaction_energy": -20,
   "error": 2
  },
  {
   "product": "C=C=O.CC(O)C(=O)O",
   "barrier": 164,
   "reaction_energy": 106,
   "error": 2,
   "type": "loss of ketene"
  },
  {
   "product": "C=C(O)OC(=O)C(C)O",
   "barrier": 339,
   "reaction_energy": 85,
   "error": 2,
   "type": "[1,3] hydrogen shift"
  },
  {
   "product": "CC(=O)OC=O.CC=O",
   "barrier": 411,
   "reaction_energy": 84,
   "error": 2,
   "type": "loss of acetaldehyde"
  }
 ]
}

{
 "reactant": "CC(OS(C)(=O)=O)C1CCC1",
 "reactions_kj_mol": [
  {
   "product": "C=CC1CCC1.CS(=O)(=O)O",
   "barrier": 171,
   "reaction_energy": 85,
   "error": 3
  },
  {
   "product": "CC=C1CCC1.CS(=O)(=O)O",
   "barrier": 210,
   "reaction_energy": 80,
   "error": 3
  },
  {
   "product": "C=S(=O)(O)OC(C)C1CCC1",
   "barrier": 286,
   "reaction_energy": 203,
   "error": 3,
   "type": "[1,3] hydrogen shift"
  },
  {
   "product": "CC1OS(C)(=O)(O)C2CCC12",
   "barrier": 357,
   "reaction_energy": 183,
   "error": 3
  },
  {
   "product": "CC(=O)C1CCC1.C[SH](=O)=O",
   "barrier": 392,
   "reaction_energy": 102,
   "error": 3
  }
 ]
}